Substituent effects on [R]C(C)(C)[OH2+] (loss of methane), computed (electronic energies, gas phase; products in contact; closed-shell steps only; lowest routes found; machine-learned potential)

R = ethyl: CCC(C)(C)[OH2+] → C.CCC(C)=[OH+]

barrier, reaction energy (kJ/mol)
- phenyl  236 ± 2  -18 ± 2
- isopropyl  225 ± 1  6 ± 1
- methyl  230 ± 1  18 ± 1
- ethyl  228 ± 1  14 ± 1
- dihydroxyboryl  238 ± 2  33 ± 2
- tert-butyl  224 ± 1  1 ± 1